Easiest reactions found, calculated (gas phase, no zero-point energy; reactants and products apart; closed-shell steps only; ±0.8 kcal/mol)

From C/C=C1\OS1.C/N=C(/F)CF

| product | barrier (kcal/mol) | reaction energy (kcal/mol) | kind |
|---|---|---|---|
| C=N[C@@](F)(CF)[C@@]1(CC)OS1 | 36 | -33 | addition |
| C=C[C@@]1([C@@](F)(CF)NC)OS1 | 37 | -26 | addition |
| C=N[C@@](F)(CF)[C@@H](C)[C@@H]1OS1 | 37 | -33 | addition |
| C[C@@H]([C@@H]1OS1)N(C)/C(F)=C\F | 49 | -16 | addition |

From C=Cc1cc(Oc2ccccc2)no1

| product | barrier (kcal/mol) | reaction energy (kcal/mol) | kind |
|---|---|---|---|
| C=CC12C=C(NO1)Oc1ccccc12 | 100 | 75 |  |

From COC(=O)c1cc(SC)on1

| product | barrier (kcal/mol) | reaction energy (kcal/mol) | kind |
|---|---|---|---|
| CSC(=O)/C=C1\NCOC1=O | 55 | -37 |  |
| C=O.CSC1=CC(=C=O)NO1 | 91 | 75 | loss of formaldehyde |
| CSC1C=C2C(=O)OCN2O1 | 101 | 26 |  |
| C=O.CSc1cc([C]O)no1 | 107 | 85 | loss of formaldehyde |

From N#Cc1ccno1

| product | barrier (kcal/mol) | reaction energy (kcal/mol) | kind |
|---|---|---|---|
| N#CC(=O)C=C=N | 61 | -3 |  |

From CC(=O)C(O)C=[NH2+]

| product | barrier (kcal/mol) | reaction energy (kcal/mol) | kind |
|---|---|---|---|
| C[C@@]1(O)O[C@H]1C=[NH2+] | 43 | 18 |  |

From Oc1cc(Cc2ccccc2)no1

| product | barrier (kcal/mol) | reaction energy (kcal/mol) | kind |
|---|---|---|---|
| O=C=C/C(Cc1ccccc1)=N\O | 61 | 19 |  |